Computed activation energies (electronic energies, gas phase; closed-shell steps only; machine-learned potential)

CC1(C)NC(SNN)O1

| product | barrier (kJ/mol) |
|---|---|
| CC(C)(O)NC=S.N=N | 150 ± 3 |
| CC(C)=N.NNSC=O | 150 ± 3 |

C/C=C1\C=CC(C)(C)N1C

| product | barrier (kJ/mol) |
|---|---|
| C=NC(C)(C)/C=C\C=C/C | 425 ± 9 |